Calculated reactions (electronic energies, gas phase; reactants and products apart; ±2 kJ/mol)

C=[C:1]=N/C=[C:2](\C)Br>>C=[C:1]1N=C[C:2]1(C)Br
formed C1–C2
ΔE 4 kJ/mol, barrier 168 kJ/mol

Br/C(=C/N=C=[CH2:1])[CH3:2]>>BrC([CH-][N+]#C[CH3:1])=[CH2:2]
broken C2–H3; formed C1–H3
ΔE 80 kJ/mol, barrier 250 kJ/mol

C=C=N/C=[C:1](\[CH3:2])[Br:3]>>C=C=NC=[C:1]=[CH2:2].[BrH:3]
broken C1–Br3, C2–H4; formed Br3–H4
ΔE 153 kJ/mol, barrier 310 kJ/mol

C/[C:2](Br)=C\N=C=[CH2:1]>>C[CH:2](Br)/C=N/C#[CH:1]
broken C1–H3; formed C2–H3
ΔE 47 kJ/mol, barrier 367 kJ/mol

* * *

F[C:4]#[N:3].F[C@@H]1[C@@H:1](F)[O:2]1>>F[C@@H]1[C@@H:1](F)[N:3]=[C:4](F)[O:2]1
broken C1–O2; formed C1–N3, O2–C4
ΔE -244 kJ/mol, barrier 217 kJ/mol

F[C:4]#[N:3].F[C@H]1O[C@@H:2]1[F:1]>>F[C@H]1O[C@@H:2]1[N:3]=[C:4](F)[F:1]
broken F1–C2; formed F1–C4, C2–N3
ΔE -124 kJ/mol, barrier 276 kJ/mol

F[C@H]1[O:1][C@@H:2]1F.N#[C:3][F:4]>>N#[C:3][O:1]C(F)[CH:2](F)[F:4]
broken O1–C2, C3–F4; formed O1–C3, C2–F4
ΔE -161 kJ/mol, barrier 297 kJ/mol

* * *

CC#C[C@@:1]1([OH:2])[C@H](S)[O:3]1>>CC#C[C:1](C(S)[OH:3])=[O:2]
broken C1–O3, O2–H4; formed O3–H4
ΔE -90 kJ/mol, barrier 119 kJ/mol

CC#C[C@]1(O)[O:1][C@H:2]1[SH:3]>>CC#CC(O)([OH:1])[CH:2]=[S:3]
broken O1–C2, S3–H4; formed O1–H4
ΔE -50 kJ/mol, barrier 166 kJ/mol

CC#C[C@:1]1(O)[O:2][C@H:3]1S>>CC#C[CH:1](O)[C:3](S)=[O:2]
broken C1–O2, C3–H4; formed C1–H4
ΔE -104 kJ/mol, barrier 189 kJ/mol

O[C@:2]1(C#C[CH3:1])[C@H](S)[O:3]1>>O[C:2](=C=C=[CH2:1])C(S)[OH:3]
broken C1–H4, C2–O3; formed O3–H4
ΔE -3 kJ/mol, barrier 224 kJ/mol

* * *

C[C@]1(Cl)[CH2:1][C@H:2]1[OH:3].ClC1CC(=[NH:4])[CH2:5]1>>CC(Cl)([CH3:1])[CH:2]=[O:3].ClC1CC([NH2:4])=[CH:5]1
broken C1–C2, O3–H6, C5–H7; formed C1–H7, H6–N4
ΔE -79 kJ/mol, barrier 154 kJ/mol